Isomers, calculated energies in kcal/mol (electronic energies, gas phase; best shapes found; ±0.6 kcal/mol)

CC1=C(OC=O)C=NC1  0.0
C=C1CNC=C1OC=O  9.5
N=CC(OC=O)=C1CC1  35.0

N=COC1CCC(=O)O1  0.0
O=C1CC[C@@H]2ON[C@H]1O2  47.0
O=C1CC=CONC1O  57.6
OC1=CC[C@@H]2ON[C@H]1O2  58.8
O[C@@]12CC[C@H]3O[C@@H]1N2O3  66.0
OC1=C2NOC(CC1)O2  81.4